Calculated reactions (gas phase, electronic energies; closed-shell steps only; from a machine-learned potential)

Reactant: C=C[SiH2]/C(=C/CO)NO
Product: C=C[SiH2]/C(C=C)=N\O.O
Barrier: 35.8 ± 0.6 kcal/mol

Reactant: C=C[SiH2]/C(=C/CO)NO
Product: C=C[SiH2]C(=N)/C=C\O.O
Barrier: 53.5 ± 2.1 kcal/mol

Reactant: C=C[SiH2]/C(=C/CO)NO
Product: OC/C=C1/[SiH2]CCN1O
Barrier: 62.6 ± 0.6 kcal/mol


Reactant: CC(C)(C)C(O)(CF)NCF
Product: C=NC(O)(CF)C(C)(C)C.F
Barrier: 44.2 ± 0.8 kcal/mol

Reactant: CC(C)(C)C(O)(CF)NCF
Product: CC(C)(C)C(=O)CF.NCF
Barrier: 46.0 ± 0.8 kcal/mol

Reactant: CC(C)(C)C(O)(CF)NCF
Product: CC(C)(C)/C(CF)=N/CF.O
Barrier: 60.4 ± 0.8 kcal/mol

Reactant: CC(C)(C)C(O)(CF)NCF
Product: CC(C)(C)/C(CF)=N\CF.O
Barrier: 63.8 ± 0.8 kcal/mol

Reactant: CC(C)(C)C(O)(CF)NCF
Product: CC(C)(C)CC(=O)NCF.F
Barrier: 70.9 ± 0.8 kcal/mol

Reactant: CC(C)(C)C(O)(CF)NCF
Product: CC(C)C.O=C(CF)NCF
Barrier: 83.4 ± 0.8 kcal/mol

Reactant: CC(C)(C)C(O)(CF)NCF
Product: CC(C)C.O/C(CF)=N\CF
Barrier: 103.0 ± 0.8 kcal/mol


Reactant: O=C=C1CC[C@H]2NC[C@@]12F
Product: F.O=C=C1CCC2=C1CN2
Barrier: 66.4 ± 0.7 kcal/mol

Reactant: O=C=C1CC[C@H]2NC[C@@]12F
Product: F.O=C=C1CCC2NC=C12
Barrier: 66.5 ± 0.7 kcal/mol

Reactant: O=C=C1CC[C@H]2NC[C@@]12F
Product: NCC1(F)C=CCC1=C=O
Barrier: 67.0 ± 0.7 kcal/mol

Reactant: O=C=C1CC[C@H]2NC[C@@]12F
Product: C=N[C@@H]1CC[C@H]2C(=O)[C@]12F
Barrier: 87.2 ± 0.7 kcal/mol


Reactant: NC1C=C1C1=NCC1
Product: [NH2+]=CC=C=C1CC[N-]1
Barrier: 28.9 ± 0.6 kcal/mol

Reactant: NC1C=C1C1=NCC1
Product: C=NC(=C)C1=CC1N
Barrier: 35.7 ± 0.6 kcal/mol

Reactant: NC1C=C1C1=NCC1
Product: NC1C/C1=C1\CC=N1
Barrier: 76.7 ± 0.6 kcal/mol


Reactant: CON(S)PC(C)(C)S
Product: CC(C)(S)PN=S.CO
Barrier: 39.3 ± 0.6 kcal/mol

Reactant: CON(S)PC(C)(C)S
Product: CC(C)(S)/P=N/S.CO
Barrier: 40.1 ± 2.1 kcal/mol

Reactant: CON(S)PC(C)(C)S
Product: CO/N=P\C(C)(C)S.S
Barrier: 53.7 ± 2.1 kcal/mol

Reactant: CON(S)PC(C)(C)S
Product: CON(S)[PH](S)=C(C)C
Barrier: 64.3 ± 2.1 kcal/mol


Reactant: C=C(C)/C=N\SC
Product: C=C(C)C=N.C=S
Barrier: 55.5 ± 0.5 kcal/mol

Reactant: C=C(C)/C=N\SC
Product: C=C(C)/C=N\[SH+][CH2-]
Barrier: 78.7 ± 0.5 kcal/mol